Easiest calculated reactions found for COP(=O)(O)O, by partner (gas phase, electronic energies; relative to the pair in contact; products in contact; from a machine-learned potential, ±0.6 kcal/mol)

- fluoride → CF.O=P([O-])(O)O (barrier 3.6 kcal/mol, reaction energy -31.9 kcal/mol)
- chloride → CCl.O=P([O-])(O)O (barrier 13.7 kcal/mol, reaction energy -6.0 kcal/mol)
- bromide → C[OH+]P(=O)([O-])O.[Br-] (barrier 19.2 kcal/mol, reaction energy 16.2 kcal/mol)
- nitronium → CO[P+](O)(O)OON=O (barrier 34.3 kcal/mol, reaction energy 30.1 kcal/mol)
- acetylium → C/[O+]=C(/C)OP(=O)(O)O (barrier 36.3 kcal/mol, reaction energy -15.6 kcal/mol)
- methoxymethyl cation → C=[OH+].COP(=O)(O)OC (barrier 53.5 kcal/mol, reaction energy -8.4 kcal/mol)